Computed reactions, easiest found (gas phase, electronic energies; products apart; machine-learned potential)

C1CN2OCN1NP2

| product | barrier (eV) | reaction energy (eV) |
|---|---|---|
| O=CN1CCN=[PH2]N1 | 2.04 ± 0.03 | -1.46 ± 0.02 |
| C1CN2CO[PH](=N1)N2 | 2.27 ± 0.09 | -1.82 ± 0.02 |
| NPN1CC=NCO1 | 3.23 ± 0.03 | -1.23 ± 0.02 |

---

CC(=C=S)C(C)CO

| product | barrier (eV) | reaction energy (eV) |
|---|---|---|
| CC1=C(S)OCC1C | 1.27 ± 0.02 | -0.59 ± 0.02 |
| C/C=C(\C)C=S.C=O | 2.17 ± 0.02 | +0.57 ± 0.02 |
| C[C@@]1(C=S)C[C@@H]1CO | 2.34 ± 0.09 | +0.21 ± 0.02 |
| C[C@@H]1COC(=S)[C@H]1C | 2.38 ± 0.02 | -1.17 ± 0.02 |
| C/C=C\O.CC#CS | 2.51 ± 0.02 | +1.47 ± 0.02 |
| C=CCO.CC#CS | 2.53 ± 0.02 | +1.72 ± 0.02 |